Computed barriers for different R in [R][CH+]CC ([1,2] hydrogen shift) (gas phase, electronic energies; lowest routes found; machine-learned potential, ±0.5 kcal/mol)

R = bromo: CC[CH+]Br → C[CH+]CBr

R,barrier / kcal/mol,reaction energy / kcal/mol
bromo,7,5
fluoro,7,5
chloro,9,5
oxiranyl,9,3
4-chlorophenyl,26,25